Lowest calculated barriers found (gas phase, electronic energies; relative to separate molecules; from a machine-learned potential, ±0.9 kcal/mol)

From C1=CCC=C1.N#CC1CC1
* C1=C[C@@H]2C[C@H]1C(C1CC1)=N2, activation energy 27.5 kcal/mol; reaction energy -3.3 kcal/mol
* N=C(C1C=CC=C1)C1CC1, activation energy 34.3 kcal/mol; reaction energy -7.1 kcal/mol
* C(=NC1CC=CC1)=C1CC1, activation energy 53.1 kcal/mol; reaction energy 21.2 kcal/mol
* N#C[C@H]1C[C@H]1[C@@H]1C=CCC1, activation energy 55.2 kcal/mol; reaction energy -21.2 kcal/mol
* N#C[C@H]1C[C@@H]1[C@@H]1C=CCC1, activation energy 56.5 kcal/mol; reaction energy -20.9 kcal/mol
* N#C[C@H]1C[C@@H]2C=C[C@H](C1)C2, activation energy 68.7 kcal/mol; reaction energy -42.2 kcal/mol
* C1=C[C@H]2CC[C@@H]3N=C3[C@H]2C1, activation energy 79.0 kcal/mol; reaction energy -0.6 kcal/mol
* N#CC1(C2CC=CC2)CC1, activation energy 81.1 kcal/mol; reaction energy -21.5 kcal/mol

---

From C1=CCC=C1.CS(=O)(=O)C#N
* N#CS(=O)(=O)CC1C=CCC1, activation energy 50.5 kcal/mol; reaction energy -20.0 kcal/mol
* C=S(=O)(C#N)OC1CC=CC1, activation energy 59.6 kcal/mol; reaction energy 31.2 kcal/mol

---

From C1=CCC=C1.N#Cc1ccccc1
* C1=C[C@@H]2C[C@H]1C(c1ccccc1)=N2, activation energy 27.6 kcal/mol; reaction energy -4.6 kcal/mol
* N#CC1=CC=C[C@H]2[C@@H]1[C@@H]1C=C[C@H]2C1, activation energy 30.4 kcal/mol; reaction energy 2.9 kcal/mol
* N#C[C@]12C=CC=C[C@H]1[C@H]1C=C[C@@H]2C1, activation energy 31.8 kcal/mol; reaction energy 6.5 kcal/mol
* N#CC1=C[C@H]2[C@@H](C=C1)[C@H]1C=C[C@@H]2C1, activation energy 32.7 kcal/mol; reaction energy 4.6 kcal/mol
* N#Cc1ccc(C2C=CCC2)cc1, activation energy 45.6 kcal/mol; reaction energy -21.3 kcal/mol
* N#CC1=CC(C2C=CC=C2)CC=C1, activation energy 46.4 kcal/mol; reaction energy 10.6 kcal/mol
* N#CC1(C2=CCC=C2)C=CCC=C1, activation energy 65.6 kcal/mol; reaction energy 12.1 kcal/mol

---

From C1=CCC=C1.N#Cc1ccc(Cl)cc1
* Clc1ccc(C2=N[C@H]3C=C[C@@H]2C3)cc1, activation energy 27.6 kcal/mol; reaction energy -5.6 kcal/mol
* N#CC1=CC=C(Cl)[C@H]2[C@@H]1[C@@H]1C=C[C@H]2C1, activation energy 27.8 kcal/mol; reaction energy 0.0 kcal/mol
* N#CC1=CC=C(Cl)[C@H]2[C@@H]1[C@H]1C=C[C@@H]2C1, activation energy 28.5 kcal/mol; reaction energy -0.5 kcal/mol
* N#CC1=C[C@H]2C(Cl)=C[C@@H]1[C@H]1C=CC[C@H]12, activation energy 30.1 kcal/mol; reaction energy 0.1 kcal/mol
* N#C[C@@]12C=C[C@@](Cl)(C=C1)[C@H]1CC=C[C@H]12, activation energy 30.2 kcal/mol; reaction energy 2.9 kcal/mol
* N#CC1=C[C@H]2[C@H]3C=C[C@H](C3)[C@@]2(Cl)C=C1, activation energy 32.7 kcal/mol; reaction energy 1.2 kcal/mol
* N=C(c1ccc(Cl)cc1)C1C=CC=C1, activation energy 34.4 kcal/mol; reaction energy -7.4 kcal/mol
* N#Cc1ccc(Cl)cc1C1C=CCC1, activation energy 45.7 kcal/mol; reaction energy -22.4 kcal/mol
* ClC1=C[C@H]2C(=C=N[C@H]3C=CC[C@@H]23)C=C1, activation energy 48.2 kcal/mol; reaction energy 41.1 kcal/mol
* ClC1=C[C@H]2C(=C=N[C@H]3CC=C[C@@H]23)C=C1, activation energy 54.5 kcal/mol; reaction energy 42.2 kcal/mol